Lowest calculated barriers found (gas phase, no zero-point energy; reactants and products apart)

Reactions of CCSSC(=S)OCl

| product | reaction energy (kcal/mol) | barrier (kcal/mol) |
|---|---|---|
| CCSSC(=O)SCl | -46 ± 1 | 15 ± 2 |
| CC=S.S=C(S)OCl | 32 ± 1 | 44 ± 1 |

---

Reactions of CC1(N)CC(=O)O1

| product | reaction energy (kcal/mol) | barrier (kcal/mol) |
|---|---|---|
| C=C(C)N.O=C=O | -8 ± 1 | 18 ± 1 |
| C=C=O.CC(N)=O | 17 ± 1 | 42 ± 1 |
| CC(=O)CC(N)=O | -12 ± 1 | 56 ± 1 |

---

Reactions of CC=C1CC1.CNC=C=CBr

| product | reaction energy (kcal/mol) | barrier (kcal/mol) |
|---|---|---|
| CC1[NH+](C)C=C([CH-]Br)C12CC2 | -16 ± 1 | 25 ± 1 |
| C=C1C/C(=C/Br)[C@H](NC)[C@@H]1C | -68 ± 1 | 39 ± 1 |
| CCC1(N(C)C=C=CBr)CC1 | -32 ± 1 | 58 ± 1 |